Lowest calculated barriers found (electronic energies, gas phase; reactants and products apart; ±2 kJ/mol)

Reactions of CC1(OO)CN1.NC1NC1=S
1. CC(=O)CN.NC1N=C1SO; energy change -282 kJ/mol, barrier 30 kJ/mol

* * *

Reactions of CC1=CNOC(O)C1
1. C=C(C)C=N.O=CO; energy change -114 kJ/mol, barrier 88 kJ/mol
2. C/C(=C/NO)CC=O; energy change 40 kJ/mol, barrier 252 kJ/mol